Easiest reactions found, calculated (electronic energies, gas phase; products apart, ions in contact; machine-learned potential, ±3 kJ/mol)

reaction, barrier, reaction energy (kJ/mol)
CC(=S)C(C)C(C)=C=O >> CC1=CC(C)(C)SC1=O  106  -149
CC(=S)C(C)C(C)=C=O >> C/C=C(/C)S.C=C=C=O  239  179
CC(=S)C(C)C(C)=C=O >> C=C(S)C(C)C(C)=C=O  251  17
CC(=S)C(C)C(C)=C=O >> C=CC(C)=S.CC#CO  290  215
CNOC(C)C=S >> CC1O[NH+](C)C1[S-]  66  64
CNOC(C)C=S >> C=N.CC(O)C=S  251  -82
CNOC(C)C=S >> C[C@H]1ONC[C@@H]1S  256  -72
CN1CCN2C[C@H](Br)[C@@]12Br >> CN1CCN(CBr)/C1=C/Br  230  -24
CN1CCN2C[C@H](Br)[C@@]12Br >> C[NH+]1CCN2CC(Br)=C21.[Br-]  268  216
NNCC(=O)C(N)(S)S >> NNCC(=O)C([NH3+])([S-])S  114  56
NNCC(=O)C(N)(S)S >> NNC[C@]1(O)S[C@@]1(N)S  135  28
NNCC(=O)C(N)(S)S >> NNCC1(O)NC1(S)S  262  87